Calculated relative energies of isomers, kcal/mol (gas phase, no zero-point energy; best shapes found)

C#CC(CN)C(=O)CN < C#C/C(CN)=C(/O)CN < C=C=C(CN)C1(O)CN1 < NCC(O)C1=C=CNC1
0.0, 1.5 ± 0.6, 16.9 ± 0.6, 24.2 ± 0.6

C/C(=C\CBr)CC=O < CC(/C=C\O)=C\CBr < CC1=C[C@H](O)[C@@H]1CBr
0.0, 4.2 ± 0.6, 14.4 ± 0.6

C[C@H]1CC[SiH2]C[C@@H]1C < CCC1CCC[SiH2]C1 < CCC1(C)CC[SiH2]C1 < C=C[SiH2]CC(C)CC < CCC(C)C[SiH]1CC1
0.0, 0.6 ± 0.6, 2.7 ± 0.6, 20.8 ± 0.6, 28.7 ± 0.6

CNC(C)(Cl)OC=S < CN1SCOC1(C)Cl < CN1SCOC1CCl < C=C(Cl)OCSNC
0.0, 3.3 ± 0.6, 7.0 ± 0.6, 22.7 ± 0.6

C=C(C)C1=CC1Oc1ccccc1 < C=C(C)C1=C[C@H]1[C@@H]1C=CC=CC1=O < C=C(C)[C@]12[C@@H]3[C@@H]4C=C[C@H]1C(=C4)O[C@@H]32
0.0, 12.4 ± 0.5, 46.4 ± 0.5

FC(F)=C/C=C(\F)Cl < FC(F)(F)C=C=CCl < FC1C=C(Cl)C1(F)F < C#CC(Cl)C(F)(F)F < FC(F)(F)C1C=C1Cl
0.0, 2.1 ± 0.6, 3.7 ± 0.6, 5.0 ± 0.6, 17.2 ± 0.6

C=CC1N=C(NC)[BH2-][OH+]1 < C[C@@H]1[C@@H](O)N(C)C2=[N+]1[BH2-]2 < B/C(=N\C)NC(C)C=O < B/C(=N\C(C)C=O)NC < B[C@H](C)[C@@H](O)N=C=NC < C/C=[N+]1/C(=N/C)[BH2-]C1O < B/C(=N\C)N1[C@H](C)[C@H]1O
0.0, 7.9 ± 0.7, 15.0 ± 0.6, 15.8 ± 0.6, 20.1 ± 0.6, 25.7 ± 0.6, 36.9 ± 0.6

CSCC(F)(F)F < CSC(F)(F)CF ≈ CSC(F)C(F)F
0.0, 15.7 ± 0.5, 15.7 ± 0.5

CC(=O)/C=C/C=S < CC(=O)CC=C=S < C/C(O)=C\C=C=S < CC(=O)C1C=C1S < C=C(O)C1C=C1S < C/C([O-])=C/C=C=[SH+]
0.0, 6.0 ± 0.5, 12.9 ± 0.5, 31.9 ± 0.5, 43.4 ± 0.5, 45.7 ± 0.5

S=C1NSS1 < SC1=NSS1 < S=NC(=S)S < [S-]SN=C=[SH+]
0.0, 3.5 ± 0.3, 26.4 ± 2.0, 30.8 ± 0.3